Computed activation energies (electronic energies, gas phase; relative to the pair in contact; machine-learned potential)

reaction, barrier (kJ/mol)
COOCOC(F)(F)F.C[S-]>>COC=O.CS.[O-]C(F)(F)F  24 ± 3
COOCOC(F)(F)F.C[S-]>>CSOCOC(F)(F)F.C[O-]  54 ± 3
COOCOC(F)(F)F.C[S-]>>C=O.COSC.[O-]C(F)(F)F  55 ± 3
COOCOC(F)(F)F.C[S-]>>C=O.C=O.CS.[O-]C(F)(F)F  57 ± 3
COOCc1ccco1.[Br-]>>OCOCc1ccco1.[Br-]  142 ± 3
COOCc1ccco1.[Br-]>>CO.O=Cc1ccco1.[Br-]  157 ± 9
COOCc1ccco1.[Br-]>>COBr.[O-]Cc1ccco1  160 ± 3
COOCc1ccco1.[Br-]>>CBr.[O-]OCc1ccco1  199 ± 3
C#C/C=C(\C)[O-].F>>C#CCC(C)([O-])F  63 ± 2
C#C/C=C(\C)[O-].F>>C.C#C/C=C(/[O-])F  256 ± 2
C#C/C=C(\C)[O-].F>>C=CC1CC1=O.[F-]  268 ± 2
COOCNC(C)=O.O=N[O-]>>C=O.CC(=O)NC[O-].O=NO  166 ± 3
COOCNC(C)=O.O=N[O-]>>CC(=O)NC=O.CO.O=N[O-]  170 ± 3
COOCc1ccncc1.[F-]>>COC([O-])c1ccncc1.F  28 ± 3
COOCc1ccncc1.[F-]>>CO.O=Cc1ccncc1.[F-]  33 ± 3
COOCc1ccncc1.[F-]>>F.[O-]COCc1ccncc1  84 ± 3
COOCc1ccncc1.[F-]>>CO[O-].FCc1ccncc1  138 ± 3
C#CCOOC.O=[N+]=O>>C#CCO[N+](=O)OCO  151 ± 3
COOCc1ccc(C(F)(F)F)cc1.C[S-]>>CSOCc1ccc(C(F)(F)F)cc1.C[O-]  48 ± 5
COOCc1ccc(C(F)(F)F)cc1.C[S-]>>C=O.C[S-].OCc1ccc(C(F)(F)F)cc1  74 ± 5
COOCc1ccc(C(F)(F)F)cc1.C[S-]>>COOC/[C-]=C/C=C(\C=C\SC)C(F)(F)F  311 ± 5
COOCc1ccc(C(F)(F)F)cc1.C[S-]>>COOCSC.FC(F)(F)c1cc[c-]cc1  391 ± 5
COOC.[OH-]>>COC[O-].O  11 ± 1
COOC.[OH-]>>CO.CO[O-]  83 ± 1
COOC.[CH2-]C#N>>COCC#N.C[O-]  45 ± 3
COOC.[CH2-]C#N>>CC#N.COC[O-]  52 ± 3
COOC.[CH2-]C#N>>C=O.CC#N.C[O-]  73 ± 3
COOC.[CH2-]C#N>>CCC#N.CO[O-]  101 ± 2
COOC.[CH2-]C#N>>C=C=NC.CO[O-]  283 ± 2
C#CCOOC.[Br-]>>C#CCOCO.[Br-]  107 ± 2
C#CCOOC.[Br-]>>C#CC[O-].COBr  124 ± 2
C#CCOOC.[Br-]>>C#CC=O.CO.[Br-]  129 ± 3
C#CCOOC.[Br-]>>C#CCO.C=O.[Br-]  141 ± 2
C#CCOOC.[Br-]>>C#CCO[O-].CBr  162 ± 2
COCCOOC.O=P([O-])(O)O>>CO.COCC=O.O=P([O-])(O)O  142 ± 4
COCCOOC.O=P([O-])(O)O>>COCCOC[O-].O=P(O)(O)O  177 ± 4
COCCOOC.O=P([O-])(O)O>>COCC[O-].COOP(=O)(O)O  205 ± 4
CCOOC.[O-]O>>C=O.CCO.[O-]O  60 ± 1
CCOOC.[O-]O>>CCOO.CO[O-]  100 ± 1